Calculated reaction energies (gas phase, electronic energies; closed-shell steps only; ±2 kJ/mol)

Reactions of CN1CC(=N)C1(F)Cl
→ CN1C[C]NC1(F)Cl: reaction energy 56 kJ/mol
→ CN(CC#N)C(F)Cl: reaction energy -67 kJ/mol
→ CN(C)C(F)(Cl)C#N: reaction energy -33 kJ/mol